[R]c1ccc[nH]1 with hydrogen sulfide (addition): computed barriers for 9 substituents R (gas phase, electronic energies; relative to separate molecules; lowest routes found; machine-learned potential)

R = trifluoromethoxy: FC(F)(F)Oc1ccc[nH]1.S → FC(F)(F)O[C@@H]1NC=C[C@H]1S

barrier, kcal/mol
S.c1cc[nH]c1 → SC1C=CNC1: 43.8 ± 0.4
S.c1c[nH]c(C2CC2)c1 → S[C@@H]1C=CN[C@H]1C1CC1: 45.0 ± 0.6
Brc1ccc[nH]1.S → S[C@@H]1C=CN[C@H]1Br: 45.3 ± 0.5
Clc1ccc[nH]1.S → S[C@@H]1C=CN[C@H]1Cl: 47.1 ± 0.5
FC(F)(F)Oc1ccc[nH]1.S → FC(F)(F)O[C@@H]1NC=C[C@H]1S: 47.7 ± 0.8
CC(=O)c1ccc[nH]1.S → CC(=O)[C@@H]1NC=C[C@H]1S: 48.9 ± 0.6
S.c1c[nH]c(-c2ccco2)c1 → S[C@@H]1C=CN[C@H]1c1ccco1: 49.9 ± 0.8
Cc1ccc(-c2ccc[nH]2)cc1.S → Cc1ccc([C@@H]2NC=C[C@H]2S)cc1: 51.0 ± 0.9
Clc1ccc(-c2ccc[nH]2)cc1.S → S[C@@H]1C=CN[C@H]1c1ccc(Cl)cc1: 52.2 ± 1.0